Computed reactant, transition state and product (gas phase, electronic energies; from a machine-learned potential, ±0.6 kcal/mol)

CCO[C@@H]1C(S)=N[C@@H]1O → CCO/C=C(S)\N=C\O (ring opening)

Start (Å)
C 2.4 0.8 -1.1
C 1.3 -0.2 -0.8
O 0.5 0.3 0.3
C -0.4 -0.6 0.7
C -1.7 -0.7 -0.1
S -2.1 -1.3 -1.6
N -2.5 -0.1 0.8
C -1.4 0.0 1.8
O -1.0 1.3 2.2
H 1.9 1.8 -1.4
H 3.0 0.9 -0.3
H 3.0 0.5 -2.0
H 0.6 -0.4 -1.7
H 1.7 -1.2 -0.5
H 0.0 -1.6 1.0
H -3.4 -1.0 -1.6
H -1.6 -0.5 2.7
H -0.6 1.7 1.4

Saddle point (Å), 30.5 kcal/mol above the start
C 2.4 1.0 -0.9
C 1.4 -0.1 -0.8
O 0.6 0.1 0.3
C -0.3 -1.0 0.4
C -1.6 -0.8 -0.1
S -2.4 -2.0 -1.2
N -2.2 0.3 0.4
C -1.5 0.3 1.6
O -1.1 1.4 2.1
H 1.8 2.0 -1.0
H 3.0 1.1 0.0
H 3.1 0.9 -1.8
H 0.8 -0.2 -1.7
H 2.0 -1.1 -0.8
H 0.2 -2.0 0.5
H -3.6 -1.7 -0.9
H -1.8 -0.5 2.3
H -0.9 2.0 1.4

Product (Å), -9.9 kcal/mol from the start
C 2.8 0.6 -0.1
C 1.8 -0.4 -0.7
O 0.6 -0.2 -0.0
C -0.4 -1.1 -0.4
C -1.7 -0.8 -0.4
S -2.8 -2.0 -1.0
N -2.2 0.5 -0.0
C -1.8 1.0 1.0
O -2.2 2.3 1.4
H 2.5 1.6 -0.1
H 3.0 0.3 1.0
H 3.8 0.4 -0.6
H 1.7 -0.2 -1.7
H 2.1 -1.4 -0.6
H -0.0 -2.1 -0.7
H -3.6 -2.1 0.1
H -1.1 0.6 1.8
H -2.8 2.6 0.7

Bond lengths, start to saddle to product (Å; atoms in order): C4–C8 1.56, 2.09, 2.92


CN(CO)NCC1(F)CC1 → C=O.CNNCC1(F)CC1 (loss of formaldehyde)

Start (Å)
C 0.2 -1.7 1.9
N 0.2 -1.5 0.4
C 1.3 -2.3 -0.2
O 1.0 -3.7 -0.1
N 0.5 -0.2 0.1
C -0.8 0.6 -0.0
C -0.6 2.0 -0.2
F 0.0 2.6 0.9
C -0.1 2.5 -1.6
C -1.5 2.9 -1.0
H 0.1 -2.8 2.1
H -0.6 -1.2 2.3
H 1.2 -1.4 2.3
H 1.3 -2.0 -1.3
H 2.2 -2.2 0.2
H 0.1 -3.8 -0.6
H 1.0 0.3 0.8
H -1.4 0.4 0.9
H -1.4 0.2 -0.9
H 0.6 3.3 -1.5
H -0.1 1.8 -2.4
H -1.6 3.9 -0.6
H -2.4 2.4 -1.4

Saddle point (Å), 42.7 kcal/mol above the start
C 0.5 -1.5 2.0
N 0.6 -1.4 0.6
C 1.6 -2.4 -0.1
O 0.7 -3.3 -0.5
N 0.6 -0.1 0.0
C -0.8 0.4 -0.1
C -0.8 1.8 -0.4
F -0.3 2.5 0.7
C -0.4 2.4 -1.7
C -1.8 2.5 -1.2
H 0.5 -2.6 2.3
H -0.4 -1.0 2.4
H 1.4 -1.0 2.5
H 2.1 -1.8 -0.8
H 2.3 -2.7 0.7
H -0.1 -2.3 0.0
H 1.1 0.5 0.7
H -1.4 0.2 0.8
H -1.2 -0.2 -1.0
H 0.2 3.3 -1.8
H -0.2 1.7 -2.5
H -2.1 3.5 -0.9
H -2.6 1.9 -1.6

Product (Å), 18.4 kcal/mol from the start
C -0.2 -1.7 1.8
N 0.5 -1.4 0.6
C 2.4 -3.1 -0.5
O 1.7 -4.0 -0.9
N 0.5 -0.0 0.1
C -0.8 0.6 0.2
C -0.6 2.1 -0.3
F 0.1 2.8 0.6
C -0.5 2.4 -1.7
C -1.7 2.8 -0.9
H -0.1 -2.7 2.1
H -1.3 -1.5 1.8
H 0.2 -1.0 2.6
H 2.6 -2.2 -1.2
H 3.0 -3.1 0.4
H 0.1 -1.9 -0.2
H 1.2 0.5 0.7
H -1.3 0.6 1.2
H -1.5 0.1 -0.5
H 0.2 3.2 -1.9
H -0.5 1.7 -2.4
H -1.9 3.8 -0.6
H -2.7 2.3 -1.1

Bond lengths, start to saddle to product (Å; atoms in order): N2–C3 1.45, 1.55, 2.81; O4–H16 0.96, 1.41, 2.70; N2–H16 2.50, 1.18, 1.01


C=C1C=C(C)C1C(C)C → C=C=C/C(C)=C/C(C)C (ring opening)

Start (Å)
C -1.6 -2.2 0.8
C -1.1 -1.4 -0.1
C -0.8 -1.5 -1.5
C -0.3 -0.2 -1.6
C 0.3 0.6 -2.7
C -0.5 0.1 -0.1
C 0.7 0.4 0.8
C 1.2 1.8 0.5
C 0.4 0.2 2.3
H -1.8 -1.9 1.9
H -2.0 -3.2 0.6
H -0.9 -2.2 -2.2
H 1.3 0.8 -2.5
H -0.2 1.6 -2.7
H 0.1 0.1 -3.6
H -1.3 0.8 0.1
H 1.5 -0.4 0.5
H 1.4 1.9 -0.5
H 2.1 2.0 1.1
H 0.5 2.5 0.8
H 0.1 -0.8 2.5
H -0.4 0.9 2.6
H 1.3 0.5 2.9

Saddle point (Å), 39.6 kcal/mol above the start
C -1.5 -2.6 0.8
C -1.4 -1.7 -0.2
C -1.3 -1.3 -1.5
C -0.4 -0.3 -1.4
C 0.7 0.1 -2.4
C -0.4 0.2 -0.1
C 0.7 0.7 0.7
C 1.0 2.2 0.4
C 0.5 0.5 2.2
H -1.7 -2.4 1.8
H -1.4 -3.7 0.5
H -1.8 -1.7 -2.4
H 1.7 0.0 -2.0
H 0.5 1.2 -2.7
H 0.6 -0.5 -3.3
H -1.4 0.5 0.3
H 1.6 0.1 0.4
H 1.2 2.3 -0.6
H 1.8 2.6 1.0
H 0.1 2.8 0.7
H 0.3 -0.5 2.4
H -0.4 1.1 2.5
H 1.3 0.9 2.8

Product (Å), 7.3 kcal/mol from the start
C -3.0 -2.4 0.1
C -2.2 -1.8 -0.7
C -1.4 -1.1 -1.5
C -0.2 -0.4 -1.1
C 0.9 -0.3 -2.2
C -0.1 0.1 0.2
C 1.1 0.9 0.7
C 0.9 2.4 0.6
C 1.3 0.5 2.2
H -3.8 -1.9 0.6
H -2.8 -3.5 0.4
H -1.6 -1.2 -2.5
H 1.7 0.4 -1.9
H 0.4 0.1 -3.1
H 1.3 -1.2 -2.4
H -0.9 0.0 0.8
H 2.0 0.6 0.2
H 0.8 2.7 -0.4
H 1.8 2.9 1.0
H 0.0 2.7 1.1
H 1.5 -0.6 2.3
H 0.5 0.7 2.8
H 2.2 1.0 2.6

Bond lengths, start to saddle to product (Å; atoms in order): C2–C6 1.54, 2.15, 2.97